Isomers by computed energy, eV (electronic energies, gas phase; best shapes found; ±0.02 eV)

CCCCC[SiH2]F < C[SiH2]CCC(C)F < CC(F)CCC[SiH3]
0.00, 1.62, 2.07